Calculated barriers (gas phase, electronic energies; closed-shell steps only)

{
  "reactant": "C=C1NC(N)=C(O)C1N",
  "reactions_kj_mol": [
    {
      "product": "C[C@@]12NC(N)=C(O)[C@@H]1N2",
      "barrier": 260,
      "error": 3
    },
    {
      "product": "C=C1[N-]C([NH3+])=C(O)C1N",
      "barrier": 262,
      "error": 3,
      "type": "[1,3] hydrogen shift"
    },
    {
      "product": "C=C1[NH2+]C([NH-])=C(O)C1N",
      "barrier": 270,
      "error": 3,
      "type": "[1,3] hydrogen shift"
    },
    {
      "product": "NC1=C(O)[C@@H](N)[C@H]2CN12",
      "barrier": 291,
      "error": 9
    },
    {
      "product": "C=C1N[C@@H](N)C(=O)[C@@H]1N",
      "barrier": 368,
      "error": 3
    }
  ]
}
{
  "reactant": "C=C(C)C(O)(C=O)C(=C)C",
  "reactions_kj_mol": [
    {
      "product": "C=C(C)C1(C(=C)C)OC1O",
      "barrier": 226,
      "error": 2
    },
    {
      "product": "C=C(C)[C@@]1(O)C(=C)C[C@H]1O",
      "barrier": 260,
      "error": 2
    },
    {
      "product": "C=C=C.CC(C)=C(O)C=O",
      "barrier": 262,
      "error": 2
    },
    {
      "product": "C=C(C)C(=O)C(=C)C.[C-]#[O+].[H][H]",
      "barrier": 276,
      "error": 2
    },
    {
      "product": "C=C1CC[C@@H](C)[C@@]1(O)C=O",
      "barrier": 293,
      "error": 9
    },
    {
      "product": "C=C(C)C1(O)COCC1=C",
      "barrier": 349,
      "error": 9
    }
  ]
}
{
  "reactant": "C[C@@]1(C=O)CNC[C@@H]1N",
  "reactions_kj_mol": [
    {
      "product": "C/C(=C/O)CNCC=N",
      "barrier": 147,
      "error": 3
    },
    {
      "product": "C/C(=C\\O)CNCC=N",
      "barrier": 183,
      "error": 3
    },
    {
      "product": "C[C@@]12CNC[C@@H]1N[C@@H]2O",
      "barrier": 205,
      "error": 3
    },
    {
      "product": "C=O.CC1=CNCC1N",
      "barrier": 258,
      "error": 3,
      "type": "loss of formaldehyde"
    },
    {
      "product": "CNCC(C)(C=N)C=O",
      "barrier": 300,
      "error": 9
    },
    {
      "product": "C[C@@]1(C=O)CN[CH-][C@@H]1[NH3+]",
      "barrier": 301,
      "error": 3,
      "type": "[1,3] hydrogen shift"
    },
    {
      "product": "CC(C=O)CNCC=N",
      "barrier": 396,
      "error": 3
    }
  ]
}
{
  "reactant": "CCC/C(Cl)=C(\\CCl)NO",
  "reactions_kj_mol": [
    {
      "product": "CCCC(O)(Cl)C(=N)CCl",
      "barrier": 188,
      "error": 9,
      "type": "[1,3] shift of a group"
    },
    {
      "product": "C=C(NO)/C(Cl)=C/CC.Cl",
      "barrier": 205,
      "error": 3,
      "type": "loss of hydrogen chloride"
    },
    {
      "product": "CCC[C@@]1(Cl)N[C@@]1(O)CCl",
      "barrier": 222,
      "error": 9
    },
    {
      "product": "C=C.C=C(Cl)C(CCl)NO",
      "barrier": 279,
      "error": 3,
      "type": "loss of ethylene"
    },
    {
      "product": "CCC/C(Cl)=C(\\[CH-]Cl)[NH2+]O",
      "barrier": 299,
      "error": 3,
      "type": "[1,3] hydrogen shift"
    },
    {
      "product": "CCC[C@@]1(Cl)[C@@H](CCl)N1O",
      "barrier": 305,
      "error": 3
    },
    {
      "product": "CCC[C@@H](Cl)[C@]1(CCl)NO1",
      "barrier": 330,
      "error": 3
    }
  ]
}
{
  "reactant": "CCC/C=N/C(F)=C1/CN1C",
  "reactions_kj_mol": [
    {
      "product": "C=C1C(F)=NC(CCC)N1C",
      "barrier": 149,
      "error": 3,
      "type": "[1,5] shift of a group"
    }
  ]
}
{
  "reactant": "CCO/N=C(/F)C(C)S",
  "reactions_kj_mol": [
    {
      "product": "C=C.C[C@@H](S)[C@@H](F)N=O",
      "barrier": 264,
      "error": 3,
      "type": "loss of ethylene"
    },
    {
      "product": "CCON[C@@]1(F)S[C@H]1C",
      "barrier": 274,
      "error": 3
    },
    {
      "product": "C=C.C[C@@H](S)[C@H](F)N=O",
      "barrier": 277,
      "error": 3,
      "type": "loss of ethylene"
    },
    {
      "product": "C/C(S)=C(/F)N=O.CC",
      "barrier": 330,
      "error": 3,
      "type": "loss of ethane"
    }
  ]
}